Computed reactions, easiest found (gas phase, electronic energies; relative to separate molecules; products in contact; closed-shell steps only; ±0.9 kcal/mol)

reactant: C=CC(=C)OC.CC(C)CN=C=S
product: C=C(OC)[C@@H](C)[C@@H](N=C=S)C(C)C
reaction energy: -24.9 kcal/mol
barrier: 84.2 kcal/mol

reactant: C=CN(C)C.N#CCCN=C=S
product: CC(C(=S)/N=C/CC#N)N(C)C
reaction energy: -6.0 kcal/mol
barrier: 35.5 kcal/mol

reactant: C=CN(C)C.CC(=O)NCN=C=S
product: C/C([O-])=N/CN=C=S.CC=[N+](C)C
reaction energy: 18.4 kcal/mol
barrier: 23.9 kcal/mol